Computed reactions, easiest found (gas phase, no zero-point energy; reactants and products apart; closed-shell steps only; ±3 kJ/mol)

product, reaction energy, barrier (kJ/mol)

# CC1=C2[C@@H]([SiH3])N=C[C@H]2OC1
C[C@@H](C=O)C1=CC=N[C@@H]1[SiH3]	-76	205
C=C(C)[C@@H]1C(=O)C=N[C@@H]1[SiH3]	-49	262
C[C@]12CO[C@@H]3C=N[C@@]1([SiH3])[C@@H]32	5	266


# C/N=C1/CS1.CC(F)C(=O)O
C/N=C(/CS)OC(=O)C(C)F	-80	54
C=N[C@@]1(C(O)(O)[C@H](C)F)CS1	-36	208


# C[C@@H]1CC=C(Cl)[C@H]1O
CC1C=CC(Cl)=C1.O	45	285
CC1=CC(Cl)=CC1.O	34	286
C[C@H]1C=C(Cl)[C@H](O)C1	2	295
C[C@@H]1CC[C@@]2(Cl)O[C@@H]12	38	310
CC(C=O)C/C=C/Cl	44	369


# CCC1=NC1(C)OCNC
CCC1N=C1C.CNC=O	-24	148
CC[C@@]12N[C@]1(C)OCN2C	-61	163
C/C=C1N=C\1C.CNCO	122	285
CCC1=NC1C.CNC=O	-24	346


# C=C(C)N(CC)C(=C)N
C=C([NH-])[N+](CC)=C(C)C	120	195
C=C(C)[NH+](CC)C(=C)[NH-]	156	201
C=C.C=C(N)N=C(C)C	60	241
C=C(N)C/C(C)=N/CC	-36	267
[CH-]=C([NH3+])N(CC)C(=C)C	280	313


# CC1=NC(C)C=CS1
C/C=C/C=S.CC#N	87	156
C/C=C\C=S.CC#N	95	179
CC1=N[C-](C)C=C[SH+]1	190	200
C=C=NC(C)/C=C\S	148	264
C=C1NC(C)C=CS1	53	270
CC1=N[C@@]2(C)S[C@H]2C1	-4	280
C#C.C/C=N\C(C)=S	244	322
C=C/C(C)=N\C(C)=S	56	406